Calculated reaction energies (gas phase, no zero-point energy; reactants and products apart; closed-shell steps only; ±3 kJ/mol)

product, reaction energy (kJ/mol)

# CC(=O)[NH+]=C=NCC1CO1
CC(=O)[NH+]=C=N/C=C\CO	-56
CC(=O)CN=C=[NH+]C(C)=O	-123

---

# C=C=C=C(OC)C(C)C(C)=N
C=CC#CC(C)C(C)=N.C=O	29  (loss of formaldehyde)
CC#C/C(OC)=C(/C)C(C)=N	-38  ([1,5] hydrogen shift)
C=C=C(C)C(=O)C(C)C(C)=N	-133  ([1,3] shift of a group)
CO[C@]12C#CC[C@](C)(N1)[C@@H]2C	153

---

# CO[SiH](CBr)C1(Cl)CCC1
CO[Si](Cl)(CBr)C1CCC1	-166
CO[Si](C)(Br)C1(Cl)CCC1	-179
C=C.C=C(Cl)[SiH](CBr)OC	97  (retro-[2+2] cycloaddition)
CO[Si](CBr)=C1CCC1.Cl	199  (loss of hydrogen chloride)
C1[C@@H]2C[C@H]12.CO[SiH](Cl)CBr	58

---

# CC#C/N=C\C(C)NN
CC1=[C-]N=CC(C)[NH+]1N	150  (ring closure (ring of 6))
CC#C/N=C\C(C)=N.N	-64  (loss of ammonia)
CC(C)=C=N/C=C/NN	-54  ([1,5] shift of a group)
CC=C=N[C@H]1C[C@H]1NN	4

---

# C[C@H]1CN([C@H](C)S)C[C@@]1(C)O
CC([S-])[NH+]1CC(C)C(C)(O)C1	69  ([1,3] hydrogen shift)
C.C[C@H]1CN(C=S)C[C@@]1(C)O	-4  (loss of methane)
C/C(S)=N/CC(C)C(C)(C)O	-9
C.C[C@H]1CN([C@H](C)S)CC1=O	32  (loss of methane)

---

# CN1N/C1=N\F.CN=C=C(O)O
C/N=C(\C(=O)O)N(F)C1NN1C	-270  (addition)